Ring closure (ring of 5), calculated reaction energy and barrier (electronic energies, gas phase; closed-shell steps only; machine-learned potential)

reaction energy, barrier in eV
- NC(CF)CC=C=S → FCC1CC=C([S-])[NH2+]1: -0.07 ± 0.02, 0.35 ± 0.03
- N=CC#CC(=S)N=N → N=CC1=C=C([S-])N=[NH+]1: 0.37 ± 0.09, 1.16 ± 0.03
- CC1NC/C(=C/N)N1C=S → C[C@@H]1NCC2=C[NH2+][C@H]([S-])N21: 1.24 ± 0.03, 1.48 ± 0.03
- C/C=C\C(=O)ON → CC1C=C([O-])O[NH2+]1: 1.38 ± 0.02, 1.89 ± 0.02
- C=C1N=[NH+]C(C)=C([S-])O1 → CC12CC(=NN1)OC2=S: 2.24 ± 0.09, 2.49 ± 0.09